Substituent effects on [R]C1=CC(=O)NC1=O with formonitrile oxide ([3+2] cycloaddition), computed (electronic energies, gas phase; relative to separate molecules; lowest routes found; from a machine-learned potential, ±4 kJ/mol)

R = fluoromethyl: C#[N+][O-].O=C1C=C(CF)C(=O)N1 → O=C1C=C(CF)C2(N1)OC=NO2

R,barrier / kJ/mol,reaction energy / kJ/mol
carboxymethyl,81,-100
allyl,81,-101
ethyl,83,-102
2-hydroxyethyl,85,-98
trifluoromethoxy,91,-104
fluoromethyl,92,-99
carbamoyl,104,-91